Lowest calculated barriers found (gas phase, electronic energies; relative to separate molecules; products apart, ions in contact)

product, barrier, reaction energy (kJ/mol)

CC(C)(C)C/C=N/S
CC(C)(C)C/C=[NH+]/[S-]	203 ± 2	22 ± 2
CC(C)(C)CC#[N+][S-].[H][H]	224 ± 2	129 ± 2
CC(C)(C)CC#N.S	244 ± 9	-43 ± 2
C=C(C)C.C=CNS	249 ± 2	121 ± 2
CC(C)(C)/C=C/NS	274 ± 2	24 ± 2
CC1(C)CC(NS)C1	405 ± 2	41 ± 2

COC([O-])(OC)OCCN
CO.[CH2-]OC(=O)OCCN	122 ± 3	112 ± 3
COC(=O)[O-].COCCN	254 ± 3	-109 ± 3

CC(=O)CNC(C)(O)F
CC(=O)CNC(C)=O.F	87 ± 3	-17 ± 3
CC(=O)C/N=C(/C)O.F	144 ± 3	41 ± 3
C[C@@]1(F)NC[C@](C)(O)O1	179 ± 3	-19 ± 3
CC(=O)C/N=C(/C)F.O	261 ± 3	64 ± 3
C/C(O)=C\NC(C)(O)F	280 ± 3	43 ± 3
C.CC1(F)NCC(=O)O1	303 ± 3	-9 ± 3

CO/C(=C\C(C)SC)OC#N
COC#CC(C)SC.N=C=O	181 ± 3	59 ± 3
C/C=C/C(OC)OC#N.C=S	188 ± 3	93 ± 3
[C-]#[N+][C@H](C(=O)OC)[C@@H](C)SC	234 ± 3	-95 ± 3
CC=C=C(OC)OC#N.CS	341 ± 3	164 ± 3

C[C@]1(N)CC[C@]1(F)OC#CBr
CC1(N)CC=C1F.O=C=CBr	172 ± 3	-16 ± 3
CC1(N)CC=C1F.OC#CBr	277 ± 3	122 ± 3
CC(=N)CC[C]OC#CBr.F	281 ± 3	275 ± 3
CC(N)(CCC#CBr)C(=O)F	327 ± 3	-162 ± 3
CC(=N)CCC(F)OC#CBr	381 ± 3	-19 ± 3

C=CPC(=O)Cl.NC(=C=S)CCl
C=CPC(=O)NC(=C=S)CCl.Cl	56 ± 4	-51 ± 4
CC(PC(=O)Cl)C(=S)C(=N)CCl	144 ± 4	-161 ± 4